Computed activation energies (electronic energies, gas phase; from a machine-learned potential, ±0.5 kcal/mol)

Reactions of OC(Cl)OC(F)(F)F
* Cl.O=COC(F)(F)F, Ea = 32 kcal/mol
* F.O=C(F)F.O=CCl, Ea = 36 kcal/mol
* O=CCl.OC(F)(F)F, Ea = 43 kcal/mol
* FC(F)(F)Cl.O=CO, Ea = 85 kcal/mol
* O=C(Cl)OC(F)(F)F.[H][H], Ea = 93 kcal/mol


Reactions of OC(Cl)c1cccs1
* Cl.O=Cc1cccs1, Ea = 24 kcal/mol
* O/C=C1\SC=CC1Cl, Ea = 39 kcal/mol
* O=CC1(Cl)CC=CS1, Ea = 64 kcal/mol
* O=CC1C=C[CH-][S+]1Cl, Ea = 70 kcal/mol
* Cl[C@@H]1O[C@@]12C=CCS2, Ea = 84 kcal/mol
* O/C(Cl)=C1\C=CCS1, Ea = 94 kcal/mol


Reactions of OC(Cl)Br
* Br.O=CCl, Ea = 32 kcal/mol
* Cl.O=CBr, Ea = 38 kcal/mol
* O=C(Cl)Br.[H][H], Ea = 92 kcal/mol


Reactions of NC(O)Cl
* Cl.NC=O, Ea = 11 kcal/mol
* Cl.N=CO, Ea = 18 kcal/mol
* N.O=CCl, Ea = 39 kcal/mol
* N=CCl.O, Ea = 62 kcal/mol
* NC(=O)Cl.[H][H], Ea = 84 kcal/mol


Reactions of COCC(O)Cl
* COCC=O.Cl, Ea = 37 kcal/mol
* CO/C=C\O.Cl, Ea = 43 kcal/mol
* CO/C=C/O.Cl, Ea = 50 kcal/mol
* COC(O)CCl, Ea = 59 kcal/mol
* CO/C=C/Cl.O, Ea = 82 kcal/mol
* COCC(=O)Cl.[H][H], Ea = 93 kcal/mol


Reactions of N#CCC(O)Cl
* Cl.N#CCC=O, Ea = 40 kcal/mol
* Cl.N#C/C=C\O, Ea = 49 kcal/mol
* Cl.N#C/C=C/O, Ea = 49 kcal/mol
* C=C=N.O=CCl, Ea = 51 kcal/mol
* N#C/C=C\Cl.O, Ea = 70 kcal/mol
* N#CC(O)CCl, Ea = 78 kcal/mol
* CC#N.O=CCl, Ea = 92 kcal/mol


Reactions of O=C(O)CC(O)Cl
* Cl.O=CCC(=O)O, Ea = 40 kcal/mol
* C=C(O)O.O=CCl, Ea = 44 kcal/mol
* Cl.O=C(O)/C=C/O, Ea = 48 kcal/mol
* O.O=C(O)/C=C/Cl, Ea = 65 kcal/mol
* OC(O)=CC(O)Cl, Ea = 77 kcal/mol
* CC(O)Cl.O=C=O, Ea = 78 kcal/mol
* CC(=O)O.O=CCl, Ea = 94 kcal/mol


Reactions of NC(=O)C(O)Cl
* [Cl-].[NH3+]C(=O)C=O, Ea = 36 kcal/mol
* Cl.NC(=O)C=O, Ea = 43 kcal/mol
* N[C]O.O=CCl, Ea = 47 kcal/mol
* N=C(O)C(O)Cl, Ea = 50 kcal/mol
* N/C(O)=C(\O)Cl, Ea = 70 kcal/mol